Easiest reactions found, calculated (electronic energies, gas phase; products apart; from a machine-learned potential)

Reactant: C[C@H]1ON1[C@@](C)(N)[SiH3]
Product: C/C(N)=N/C(C)O[SiH3]
Barrier: 18.8 ± 0.6 kcal/mol
Reaction energy: -80.7 ± 0.6 kcal/mol

Reactant: C[C@H]1ON1[C@@](C)(N)[SiH3]
Product: CC(=O)NC(C)(N)[SiH3]
Barrier: 40.7 ± 2.1 kcal/mol
Reaction energy: -67.6 ± 0.6 kcal/mol

Reactant: C[C@H]1ON1[C@@](C)(N)[SiH3]
Product: C=CN(O)C(C)(N)[SiH3]
Barrier: 67.5 ± 0.6 kcal/mol
Reaction energy: -1.2 ± 0.6 kcal/mol

Reactant: BNCN(C)OC(=O)Br
Product: BNCN=C.O=C(O)Br
Barrier: 35.2 ± 0.6 kcal/mol
Reaction energy: -17.6 ± 0.6 kcal/mol

Reactant: BNCN(C)OC(=O)Br
Product: [BH2-]=NC[NH+](C)OC(=O)Br
Barrier: 61.2 ± 0.6 kcal/mol
Reaction energy: 53.8 ± 0.6 kcal/mol

Reactant: BNCN(C)OC(=O)Br
Product: BN1CN(C)OC1(O)Br
Barrier: 63.8 ± 0.7 kcal/mol
Reaction energy: 9.7 ± 0.6 kcal/mol

Reactant: NC1CC=CCS1
Product: C=CC=C.NC=S
Barrier: 45.8 ± 0.5 kcal/mol
Reaction energy: 24.8 ± 0.5 kcal/mol

Reactant: NC1CC=CCS1
Product: N=CC/C=C\CS
Barrier: 50.4 ± 0.5 kcal/mol
Reaction energy: 17.0 ± 0.5 kcal/mol

Reactant: NC1CC=CCS1
Product: N/C=C\C=C/CS
Barrier: 53.2 ± 0.5 kcal/mol
Reaction energy: 13.3 ± 0.5 kcal/mol

Reactant: NC1CC=CCS1
Product: C1=CCSC=C1.N
Barrier: 68.8 ± 0.5 kcal/mol
Reaction energy: 11.8 ± 0.5 kcal/mol

Reactant: NC1CC=CCS1
Product: NCC1C=CCS1
Barrier: 80.8 ± 0.5 kcal/mol
Reaction energy: 1.8 ± 0.5 kcal/mol

Reactant: NC1CC=CCS1
Product: C/C=C\CSC=N
Barrier: 103.3 ± 0.5 kcal/mol
Reaction energy: 13.3 ± 0.5 kcal/mol